Calculated barriers (gas phase, electronic energies)

# NC1(S)CC=C1C=O
* C=C/C(C=O)=C(/N)S, barrier 27.9 ± 0.6 kcal/mol  (ring opening)
* C=C/C(C=O)=C(\N)S, barrier 33.2 ± 0.6 kcal/mol  (ring opening)
* [NH3+]C1([S-])CC=C1C=O, barrier 34.0 ± 0.6 kcal/mol  ([1,3] hydrogen shift)
* NC(=S)CC=C=CO, barrier 35.5 ± 0.6 kcal/mol
* N=C1CC=C1C=O.S, barrier 40.3 ± 0.6 kcal/mol  (loss of hydrogen sulfide)
* N=C(S)CC=C=CO, barrier 42.2 ± 0.6 kcal/mol
* NC1=CC=C1C=O.S, barrier 49.2 ± 0.6 kcal/mol  (loss of hydrogen sulfide)
* N[C@@]12CC[C@]1(C=O)S2, barrier 59.1 ± 2.1 kcal/mol